Lowest calculated barriers found (electronic energies, gas phase; reactants and products apart; closed-shell steps only; machine-learned potential)

product, barrier, reaction energy (kJ/mol)

**C/N=C(\N)N(C)OC**
C/N=C(\N)NC.C=O	167 ± 2	-90 ± 2
C/N=C(\[NH-])[NH+](C)OC	197 ± 2	132 ± 2
C=N/C(N)=N/C.CO	248 ± 2	-63 ± 2

---

**CC1=C(F)P1O.NOC(O)F**
C[C@@]1(NO[C@@H](O)F)[C@@H](F)P1O	216 ± 3	-93 ± 3

---

**COC(Cl)(Cl)/C(N=O)=N/CO**
COC(Cl)(Cl)C(=N/O)/N=C/O	66 ± 9	-147 ± 9
COC(Cl)(Cl)C(/N=C/O)=[NH+]\[O-]	105 ± 9	-95 ± 9
[O-]/N=C1/[NH+](CO)COC1(Cl)Cl	192 ± 9	26 ± 9
CO/C(Cl)=C(N=O)/N=C\O.Cl	193 ± 9	-24 ± 9
CO/C(Cl)=C(N=O)\N=C\O.Cl	206 ± 9	-28 ± 9
CCl.O=N/C(=N\CO)C(=O)Cl	287 ± 9	-12 ± 9

---

**CC1NP1.CC[Si]1(C)CO1**
CC[Si@@](C)(O)CN1P[C@@H]1C	148 ± 3	-204 ± 3
CC[Si](C)(C)OP1NC1C	206 ± 9	-325 ± 3
CCC1NP1.CC[Si](C)=O	215 ± 3	-64 ± 3

---

**C=CC(N)(CCC)COC**
C=C/C(=C/CC)COC.N	328 ± 3	57 ± 3
C=C.CCCC(=N)COC	427 ± 3	76 ± 3
C=CC(=N)CCC.COC	429 ± 3	67 ± 3
COC[C@@]1(N)CC[C@@H](C)C1	431 ± 3	-77 ± 3
C=C(C)C(N)(CO)CCC	472 ± 3	-55 ± 3

---

**CC(=C=O)/N=N/N(C)O**
CC(=C=O)N/N=[N+](/C)[O-]	52 ± 3	-5 ± 3

---

**CC1(C=N)CNN1**
C/C(=C/[NH-])C[NH+]=N	182 ± 9	104 ± 2
CC1=CNNNC1	198 ± 9	4 ± 2
C[C@@]12CN(N1)[C@H]2N	405 ± 2	103 ± 2

---

**C=CCNOCC**
C=CC=N.CCO	242 ± 2	-100 ± 2
C=CCN.CC=O	312 ± 2	-111 ± 2